Computed activation energies (gas phase, electronic energies; relative to separate molecules; ±0.6 kcal/mol)

Start: Br.OCc1ccco1

| product | barrier (kcal/mol) | kind |
|---|---|---|
| OC[C@@H]1C=C[C@@H](Br)O1 | 22.6 | addition |
| OC[C@@H]1OC=C[C@H]1Br | 27.4 | addition |
| OCC1(Br)CC=CO1 | 28.0 | addition |
| OCC1=CCC(Br)O1 | 31.1 | addition |

* * *

Start: Br.CC(C)c1ccco1

| product | barrier (kcal/mol) | kind |
|---|---|---|
| CC(C)C1(Br)C=CCO1 | 16.8 | addition |
| CC(C)[C@@H]1C=C[C@@H](Br)O1 | 22.2 | addition |
| CC(C)[C@@H]1OC=C[C@H]1Br | 27.4 | addition |
| CC(C)C1(Br)CC=CO1 | 28.3 | addition |
| CC(C)C1=CCC(Br)O1 | 29.1 | addition |

* * *

Start: Br.CSc1ccco1

| product | barrier (kcal/mol) | kind |
|---|---|---|
| CSC1(Br)C=CCO1 | 13.1 | addition |
| CSC1(Br)CC=CO1 | 20.0 | addition |
| CS[C@@H]1C=C[C@@H](Br)O1 | 22.1 | addition |
| CS[C@@H]1OC=C[C@H]1Br | 27.7 | addition |